Calculated reactions, lowest barriers found (electronic energies, gas phase; products apart; closed-shell steps only; machine-learned potential)

Start: CCC(C)C(CCl)(CCl)OC

| product | reaction energy (kcal/mol) | barrier (kcal/mol) | kind |
|---|---|---|---|
| CC[C@@H](C)C[C@@](Cl)(CCl)OC | -6.0 ± 0.8 | 60.7 ± 0.8 |  |
| CCC(C)/C(=C\Cl)CCl.CO | 12.5 ± 0.8 | 64.8 ± 0.8 | loss of methanol |
| CCC(C)=C(CCl)CCl.CO | 9.9 ± 0.8 | 65.6 ± 0.8 | loss of methanol |
| C.C/C=C\C.O=C(CCl)CCl | 19.0 ± 0.8 | 91.9 ± 0.8 |  |
| CCC(C)C(=O)CCl.CCCl | -5.9 ± 0.8 | 100.3 ± 2.2 |  |